Lowest calculated barriers found (gas phase, electronic energies; relative to separate molecules; machine-learned potential, ±4 kJ/mol)

Reactions of B[C@@H]1OC[C@H]1F.CC1(O)CN1O
- B[C@H]1[C@H](F)C[O+]1[C@](C)(O)C[N-]O: activation energy 217 kJ/mol; energy change 199 kJ/mol